Calculated relative energies of isomers, kJ/mol (electronic energies, gas phase; best shapes found; machine-learned potential)

C=C1C(C)=CCC1(O)F < CC1=C(C)C(O)(F)C=C1 < CC1=CC[C@]2(F)O[C@]12C
0, 23 ± 3, 69 ± 3

Nc1c[nH]cc1[SiH3] < NC1=C([SiH3])C=NC1 < N=C1CNC=C1[SiH3] < N=C1CN=CC1[SiH3] < NC1C=NC=C1[SiH3] < NC12CNC=C1[SiH2]2
0, 34 ± 2, 47 ± 2, 62 ± 2, 87 ± 2, 231 ± 2

N[C@@H](O)C(=O)C[SiH2][C@H](N)C=O < N/C(O)=C1/C[SiH2][C@H](N)[C@H](O)O1 < C=C(O[C@@H](O)[C@@H](N)[SiH3])C(N)=O < N/C(O)=C(\O)C[SiH2]C(N)C=O
0, 21 ± 3, 33 ± 3, 36 ± 3

C[C@H]1[C@H](N)OC[C@@]1(C)O < CC[C@H]1N[C@@](C)(O)CO1 < CCC(N)OCC(C)=O < C=C(O)COC(N)CC
0, 17 ± 3, 33 ± 3, 73 ± 3

C[C@H](O)[C@@H]1CSC1=O < C[C@@H]1OC(=O)[C@H]1CS < CC(O)C(=C=O)CS < C[C@H](O)[C@@H](C#[O+])C[S-]
0, 9 ± 2, 87 ± 2, 254 ± 9

CC(C)=CC(=S)/N=C/F < CC(C)=C1S/C1=N\CF < CC(C)=C=C(S)/N=C/F < C=C(C)C1=C(S)N1CF
0, 80 ± 3, 96 ± 3, 251 ± 3